[R]CC(=O)C=C(O)C(F)F ([1,5] hydrogen shift): calculated barriers against R (gas phase, no zero-point energy; lowest routes found; ±4 kJ/mol)

R = tert-butyl: CC(C)(C)CC(=O)/C=C(\O)C(F)F → CC(C)(C)C/C(O)=C/C(=O)C(F)F

barrier, kJ/mol
CC(C)(C)CC(=O)/C=C(\O)C(F)F → CC(C)(C)C/C(O)=C/C(=O)C(F)F: 14
O=C(/C=C(\O)C(F)F)CCF → O=C(/C=C(\O)CCF)C(F)F: 15
Cc1ccc(CC(=O)/C=C(\O)C(F)F)cc1 → Cc1ccc(C/C(O)=C/C(=O)C(F)F)cc1: 17
O=C(/C=C(\O)C(F)F)CC1CCC1 → O=C(/C=C(\O)CC1CCC1)C(F)F: 18
O=C(/C=C(\O)C(F)F)CC(F)(F)F → O=C(/C=C(\O)CC(F)(F)F)C(F)F: 17
CC(=O)/C=C(\O)C(F)F → C/C(O)=C/C(=O)C(F)F: 16
NC(=O)CC(=O)/C=C(\O)C(F)F → NC(=O)C/C(O)=C/C(=O)C(F)F: 29